Calculated start, saddle point and product (gas phase, no zero-point energy; ±2 kJ/mol)

CO/C(C)=C\SON → COC(C)(C=S)[NH2+][O-] ([2,3] sigmatropic shift)

Reactant (Å):
C 0.51 -0.62 -2.29
O 1.03 -0.04 -1.09
C 0.17 0.72 -0.37
C -0.82 1.57 -1.11
C 0.30 0.77 0.96
S 1.49 -0.16 1.83
O 0.55 -0.76 3.07
N -0.25 -1.89 2.61
H 1.29 -1.29 -2.65
H -0.39 -1.19 -2.09
H 0.31 0.14 -3.05
H -1.38 2.18 -0.40
H -0.32 2.23 -1.82
H -1.53 0.96 -1.67
H -0.30 1.46 1.54
H -1.16 -1.68 3.01
H 0.12 -2.66 3.15

Transition state (Å), 92 kJ/mol above it:
C 0.76 -0.94 -1.68
O 1.17 -0.17 -0.56
C 0.21 0.50 0.14
C -1.01 0.95 -0.61
C 0.69 1.28 1.23
S 1.88 0.67 2.17
O 0.26 -1.23 2.29
N -0.49 -0.92 1.28
H 1.67 -1.42 -2.04
H 0.04 -1.72 -1.41
H 0.34 -0.32 -2.47
H -1.64 1.55 0.05
H -0.73 1.57 -1.46
H -1.60 0.11 -0.98
H 0.01 2.04 1.61
H -1.43 -0.58 1.53
H -0.54 -1.65 0.57

Product (Å), at +34 kJ/mol:
C 0.10 -1.92 -0.76
O 0.88 -0.95 -0.07
C 0.25 0.26 0.17
C 0.11 1.14 -1.07
C 1.08 0.95 1.24
S 0.61 2.28 2.01
O -1.18 -0.86 1.76
N -1.13 0.05 0.76
H 0.77 -2.76 -0.93
H -0.73 -2.24 -0.12
H -0.26 -1.55 -1.72
H -0.38 2.08 -0.81
H 1.09 1.36 -1.47
H -0.48 0.63 -1.83
H 2.03 0.47 1.43
H -1.42 0.99 1.08
H -1.75 -0.20 -0.02

Bond lengths, start to saddle to product (Å; atoms in order): S6–O7 1.66, 2.50, 3.63; C3–N8 3.99, 1.95, 1.52


CC=C=C(O)CN → CC1C=C(O)CN1

Reactant (Å):
C 2.64 0.34 -0.21
C 1.57 -0.61 0.24
C 0.34 -0.27 0.54
C -0.90 0.03 0.83
O -1.33 0.36 2.10
C -2.04 0.08 -0.14
N -1.60 -0.22 -1.49
H 2.99 0.07 -1.21
H 2.26 1.36 -0.24
H 3.50 0.29 0.45
H 1.84 -1.66 0.30
H -0.59 0.27 2.70
H -2.52 1.06 -0.02
H -2.78 -0.67 0.16
H -2.37 -0.12 -2.14
H -0.89 0.45 -1.78

Transition state (Å), 274 kJ/mol above it:
C 1.92 -0.11 -1.04
C 0.67 -0.45 -0.26
C 0.58 0.18 1.13
C -0.78 0.33 1.29
O -1.42 0.77 2.39
C -1.61 -0.06 0.09
N -0.53 0.20 -0.88
H 1.88 -0.51 -2.06
H 2.05 0.97 -1.08
H 2.78 -0.54 -0.53
H 0.52 -1.53 -0.20
H -0.74 0.87 3.06
H -2.47 0.58 -0.08
H -1.90 -1.11 0.09
H -0.72 0.04 -1.86
H -0.13 1.15 0.02

Product (Å), at -106 kJ/mol:
C 1.76 0.32 -1.19
C 0.70 -0.41 -0.39
C 0.44 0.19 0.97
C -0.87 0.33 1.15
O -1.57 0.81 2.21
C -1.66 -0.15 -0.02
N -0.62 -0.31 -1.04
H 1.85 -0.12 -2.19
H 1.48 1.37 -1.31
H 2.73 0.26 -0.70
H 1.01 -1.46 -0.27
H -0.95 1.09 2.90
H -2.42 0.57 -0.32
H -2.18 -1.08 0.24
H -0.80 -1.11 -1.63
H 1.22 0.45 1.67

Bond lengths, start to saddle to product (Å; atoms in order): N7–H16 1.01, 1.36, 3.36; C2–N7 3.63, 1.50, 1.48; C3–H16 2.72, 1.63, 1.08